Retro-[2+2] cycloaddition, calculated barrier and reaction energy (electronic energies, gas phase; products apart; closed-shell steps only)

(barrier, reaction energy; eV)
CC[C@]1(C)CC[C@@H]1CCl → C=C.CC/C(C)=C\CCl: 3.05 ± 0.09, +1.02 ± 0.03
NCCCCC1CCC1 → C=C.C=CCCCCN: 2.99 ± 0.09, +0.96 ± 0.03
CC[C@]1(C)CC[C@@H]1CCl → C=C(C)CC.C=CCCl: 2.86 ± 0.09, +0.97 ± 0.03
C/N=C(\F)C1CCO1 → C=C/C(F)=N/C.C=O: 2.39 ± 0.09, +0.33 ± 0.02
CC(=O)CCCCC1CCC1 → C=C.C=CCCCCC(C)=O: 2.93 ± 0.09, +0.97 ± 0.02
C[C@H]1N(C)[C@@]2(CO)CCCN12 → C/C=N/C.OCC1=NCCC1: 2.91 ± 0.04, +0.11 ± 0.03
CCCC1CCC1 → C=C.C=CCCC: 2.93 ± 0.09, +0.97 ± 0.01
CC1=NNC1F → CC#N.N=CF: 1.69 ± 0.09, -1.33 ± 0.02
OB(O)CCCC1CCC1 → C=C.C=CCCCB(O)O: 2.98 ± 0.09, +1.01 ± 0.03
C[C@H](N)[C@H]1O[C@H](O)C1=S → CC(N)C=O.OC=C=S: 2.90 ± 0.03, +0.96 ± 0.03